Calculated reactions (gas phase, electronic energies)

reaction, barrier (kJ/mol)
C=C(C)[C@]1(NO)C[C@@H]1N>>CC(C)=C(CC=N)NO,112 ± 3
C=C(C)[C@]1(NO)C[C@@H]1N>>C=C(C)/C(=N\O)C(C)N,246 ± 9
C=C(C)[C@]1(NO)C[C@@H]1N>>CC1(C)N(O)[C@]12C[C@@H]2N,271 ± 3
C=C(C)[C@]1(NO)C[C@@H]1N>>CC1(C)ON[C@]12C[C@@H]2N,284 ± 3
C=C(C)[C@]1(NO)C[C@@H]1N>>C=C(C)[C@]1([NH2+][O-])C[C@@H]1N,308 ± 3
C=C(C)[C@]1(NO)C[C@@H]1N>>CC1(C)N[C@H]2C[C@]21NO,349 ± 3